Substituent effects on [R]C(C)=O with methyl vinyl ether (addition), calculated (gas phase, electronic energies; relative to separate molecules; lowest routes found)

R = fluoromethyl: C=COC.CC(=O)CF → C=C(CF)OC(C)OC

barrier, kJ/mol
C=COC.CC(=O)C1CCC1 → C=C(OC(C)OC)C1CCC1: 167 ± 2
C=COC.CC(=O)C(C)C → C=C(OC(C)OC)C(C)C: 156 ± 2
C=COC.CC=O → C=COC(C)OC: 149 ± 1
C=COC.CC(=O)OC(F)(F)F → C=C(OC(C)OC)OC(F)(F)F: 154 ± 4
C=COC.CC(=O)CF → C=C(CF)OC(C)OC: 168 ± 3
C=COC.CC(=O)N(C)C → C=C(OC(C)OC)N(C)C: 182 ± 3